Easiest reactions found, calculated (gas phase, no zero-point energy; reactants and products apart; machine-learned potential)

C#[N+][O-].C1=C(C2CCC2)C1
→ C1=NO[C@]2(C3CCC3)C[C@H]12: activation energy 36 ± 3 kJ/mol, ΔE -300 ± 3 kJ/mol
→ C#CC1CCC1.C#N.C=O: activation energy 279 ± 9 kJ/mol, ΔE -195 ± 3 kJ/mol